Addition, calculated (electronic energies, gas phase; relative to separate molecules; closed-shell steps only; machine-learned potential, ±0.03 eV)

reaction energy, barrier in eV
- CNC.CSC(C)=O → CSC(C)(O)N(C)C: -0.03, 1.41
- CSC(=O)CCC(=O)O.c1cc[nH]c1 → CSC(=O)CCC(=O)OC1C=CNC1: 0.40, 1.53
- C=P.CSC(=O)CNC(C)=O → CPO/C(C)=N\CC(=O)SC: -0.67, 1.63
- C=CCC(=O)SC.Cl → CSC(=O)CC(C)Cl: -0.94, 1.64
- C=P.CSC(=O)CNC(C)=O → C=POC(C)NCC(=O)SC: -0.41, 1.73
- CSC(=O)CCCl.Oc1ccccc1 → CSC(O)(CCCl)Oc1ccccc1: 0.15, 1.75
- C=CC(=C)C.CSC(=O)CBr → C=C(C)CCO/C(=C\Br)SC: 0.31, 2.10
- C1=CCC=C1.CSC(=O)CC(C)=O → CSC(CC(C)=O)OC1C=CC=C1: 0.40, 2.37
- C=CO.CSC(=O)CP(C)C → CSC(CP(C)C)OCC=O: 0.12, 2.66
- CSC(=O)CC#N.c1cc[nH]c1 → CSC(=O)CC(=N)n1cccc1: -0.42, 2.67